Isomers, calculated energies in kJ/mol (gas phase, electronic energies; best shapes found; ±3 kJ/mol)

CNN1CC(C)OS1 < CN/N=C/C(C)OS < CNN[C@@H]1SO[C@@H]1C < CNN/C=C(\C)OS
0, 18, 49, 68

C=CCC(O)CP(C)(C)=O < C[C@@H]1C[C@H](CP(C)(C)=O)O1 < C=CCC1CP(C)(C)(O)O1 < CP1(C)=CC(O)CCCO1 < C=CCC(O)C=P(C)(C)O < C=C1CC(O)CP1(C)(C)O
0, 32, 88, 132, 162, 174

COC(=O)C1=C(C)COC1 < C=C(C(=O)OC)C(C)C=O < C=C1COC/C1=C(/O)OC
0, 6, 123

CCN1C(=O)CC(=O)NC1=O < CCn1c(=O)cc(O)[nH]c1=O < CCN1C(=O)CC(O)=NC1=O < CCN1C(=O)CC(=O)N=C1O < CCN(C(C)=O)C(=O)N=C=O < CCNC(=O)NC(=O)C=C=O < C=C(O)N(CC)C(=O)N=C=O < CCN(C(=N)O)C(=O)C=C=O < CC/N=C(\O)NC(=O)C=C=O
0, 39, 58, 80, 88, 155, 165, 204, 234

CCCC(O)COS(C)(=O)=O < CCCC1COS(C)(=O)(O)O1 < C=S(=O)(O)OCC(O)CCC
0, 173, 206

C=C/C=C(\CC=C)CSCC < CC=C=C(/C=C\C)CSCC < C=C(C)CC=C=CCSCC < CCSCC1=C=CCC(C)C1
0, 41, 53, 81